Isomers, calculated energies in kcal/mol (gas phase, no zero-point energy; best shapes found; machine-learned potential)

| isomer | energy |
|---|---|
| S=C/N=C1\OC[SiH2]O1 | 0.0 |
| N=C(C=S)OC[SiH]=O | 22.1 ± 0.6 |
| [O-][SiH]1COC(C=[SH+])=N1 | 38.9 ± 2.1 |
| S=CC1=NO[SiH2]CO1 | 42.4 ± 0.6 |
| S=C=C1NO[SiH2]CO1 | 64.8 ± 0.6 |
| S=C[C@@]12NO[Si@@H]1CO2 | 68.1 ± 0.6 |

| isomer | energy |
|---|---|
| C=C1CSCC(S)C1(C)C | 0.0 |
| C=C1CSC(CS)C1(C)C | 1.4 ± 0.7 |
| CC(C)=C(C)CSCC=S | 17.6 ± 0.7 |
| C=C(C=S)C(C)(C)C(C)S | 17.9 ± 0.7 |
| C=C(C)C(C)(C)C(S)C=S | 18.6 ± 0.7 |
| C=C(CSCC=S)C(C)C | 20.1 ± 0.7 |
| CC1(C)[C@@H]2CSC[C@@H]1SC2 | 56.5 ± 0.7 |

| isomer | energy |
|---|---|
| C=C(N)C(NC)/C(Br)=C/N | 0.0 |
| CN[C@@H]1C(=N)C[C@@]1(Br)CN | 7.2 ± 0.7 |
| CN[C@@H]1[C@@]2(Br)[C@H](N)C[C@@]12N | 19.7 ± 0.7 |

| isomer | energy |
|---|---|
| C[C@@H]1CCC[C@@](C)(N)S1 | 0.0 |
| CC[C@@H]1CC[C@@](C)(N)S1 | 3.1 ± 0.6 |
| C/C=C/CCC(C)(N)S | 20.9 ± 0.6 |
| C/C=C/CCC(C)([NH3+])[S-] | 42.4 ± 0.6 |